Computed activation energies (gas phase, electronic energies; closed-shell steps only)

reactant: C=N[C@H]1CNNP[C@]1(C)S
product: C=N[C@H]1C[NH2+]N[P-][C@]1(C)S
barrier: 48.6 ± 0.7 kcal/mol

reactant: C=N[C@H]1CNNP[C@]1(C)S
product: C=NCCNNPC(C)=S
barrier: 84.8 ± 0.7 kcal/mol

reactant: C=N[C@H]1CNNP[C@]1(C)S
product: C.C=NC1CNNPC1=S
barrier: 91.5 ± 2.2 kcal/mol